Easiest reactions found, calculated (gas phase, no zero-point energy; products apart)

reaction, barrier, reaction energy (kJ/mol)
CSC1CCS1>>C=CSC.C=S,209 ± 9,122 ± 2
C=C1P(C)C2CC(=O)P12>>C=CP(C)C(=C)P=C=O,130 ± 9,30 ± 3
C=C1P(C)C2CC(=O)P12>>C/P=C(/C)P1C=CC1=O,262 ± 3,43 ± 3
C=C1P(C)C2CC(=O)P12>>C#CP(C)C1CC(=O)P1,263 ± 9,91 ± 3
C=C1P(C)C2CC(=O)P12>>C#CP(C)C1CC(O)=P1,268 ± 3,110 ± 3
C=C1P(C)C2CC(=O)P12>>C=C1P(C)C2C=C(O)P12,323 ± 3,43 ± 3
C=CC(C)(O)C(C)=C=CC>>C=CC(C)=O.CC#CCC,188 ± 2,35 ± 2
C=CC(C)(O)C(C)=C=CC>>C=C[C@@]1(C)O[C@]1(C)/C=C/C,275 ± 2,-21 ± 2
C=CC(C)(O)C(C)=C=CC>>C=C.CC=C=C(C)C(C)=O,355 ± 2,32 ± 2
C=CC(C)(O)C(C)=C=CC>>C=CC(C)=O.CC=C=CC,360 ± 2,44 ± 2
C=CC(C)(O)C(C)=C=CC>>C.C=CC(=O)C(C)=C=CC,367 ± 2,12 ± 2
OC1=C[SiH2]OCCO1>>O=C=C[SiH2]OCCO,176 ± 2,5 ± 2
OC1=C[SiH2]OCCO1>>C=CO[SiH2]CC(=O)O,187 ± 2,-67 ± 2
OC1=C[SiH2]OCCO1>>O=C1C[SiH2]OCCO1,200 ± 2,-70 ± 2
OC1=C[SiH2]OCCO1>>C=CO/C(O)=C\[SiH2]O,307 ± 2,34 ± 2
OC1=C[SiH2]OCCO1>>CCO/[SiH]=C\C(=O)O,328 ± 2,-12 ± 2
OC1=C[SiH2]OCCO1>>C1#C[SiH2]OCCO1.O,346 ± 2,216 ± 2
CC1=C(C)N(O)SCO1>>C=S.CC(=O)/C(C)=N/O,81 ± 3,-25 ± 3
CC1=C(C)N(O)SCO1>>CC1=NSCOC1(C)O,119 ± 9,-214 ± 3
CC1=C(C)N(O)SCO1>>C/C(=N\O)C(C)OC=S,186 ± 3,-95 ± 3
CC1(F)C=C=CC2[OH+][BH-]21>>C[C@@]1(F)BO[C@H]2C=C2C1,97 ± 3,-154 ± 3